Loss of water, calculated (gas phase, no zero-point energy; products apart; closed-shell steps only; ±0.6 kcal/mol)

(reaction energy; kcal/mol)
C[C@H]1C(N)=CN[C@@H]1O | Cc1c[nH]cc1N.O | -5.4
C[C@H]1C(N)=CN[C@@H]1O | CC1C=NC=C1N.O | 8.3
C=C[C@H](O)[C@](N)(O)C(=C)C | C=CC(O)C(=N)C(=C)C.O | 9.2
C=C(CC(S)NO)C(=O)O | C=C(CC(=N)S)C(=O)O.O | -28.1
C=N[C@H]1C[C@@H](O)C[C@@H]1C | C=N[C@H]1C=CC[C@@H]1C.O | 14.7
C=CNCCC(C)O | C=CNC/C=C/C.O | 13.8